Lowest calculated barriers found (electronic energies, gas phase; relative to separate molecules; machine-learned potential, ±3 kJ/mol)

reaction, barrier, reaction energy (kJ/mol)
C1=CNN1.CC1=CSC1O >> C[C@@H]1[C@@H]([C@@H]2C=NN2)S[C@H]1O  115  -165